Easiest computed reactions found for C1=CC(c2ccco2)CC1, by partner (gas phase, electronic energies; relative to separate molecules; ±0.8 kcal/mol)

| partner | products | barrier (kcal/mol) | reaction energy (kcal/mol) |
|---|---|---|---|
| methanethiol | CS[C@@H]1CC[C@H](c2ccco2)C1 | 44 | -22 |
| silane | [SiH3][C@@]1([C@@H]2C=CCC2)C=CCO1 | 37 | -4 |
| methyl vinyl ether | COCCC1C=C(c2ccco2)CC1 | 41 | -24 |
| hydrogen cyanide | N=CC1C=C(c2ccco2)CC1 | 38 | -14 |
| hydrogen chloride | Cl[C@@H]1C=C([C@H]2C=CCC2)OC1 | 26 | -2 |
| hydrogen bromide | Br[C@@]1([C@@H]2C=CCC2)C=CCO1 | 18 | -4 |